Easiest computed reactions found for CC(=O)Cc1ccc[nH]1, by partner (electronic energies, gas phase; relative to separate molecules; from a machine-learned potential, ±0.8 kcal/mol)

formonitrile oxide: CC1(Cc2ccc[nH]2)OC=NO1, barrier 17.9 kcal/mol, ΔE -36.3 kcal/mol
hydrazine: CC(O)(Cc1ccc[nH]1)NN, barrier 22.8 kcal/mol, ΔE -16.4 kcal/mol
formic acid: CC(=O)CC1(OC=O)CC=CN1, barrier 31.9 kcal/mol, ΔE +6.5 kcal/mol
vinyl alcohol: CC(=O)CC1(CC=O)CC=CN1, barrier 34.9 kcal/mol, ΔE -8.2 kcal/mol
methyl vinyl ether: CO[C@H](C)[C@H]1C=CN=C1CC(C)=O, barrier 41.5 kcal/mol, ΔE -8.3 kcal/mol